Isomers by computed energy, eV (electronic energies, gas phase; best shapes found; from a machine-learned potential)

isomer,energy
CC1(C)C=CSC1N,0.00
CC1(C)[C@@H]2CS[C@H]1N2,0.76 ± 0.02
CC1(C)C=NC1CS,1.07 ± 0.03

isomer,energy
CC1CONCC1(O)O,0.00
COC(=O)C(C)CON,0.11 ± 0.03
CC(CON)C(=O)CO,0.49 ± 0.03
C[C@@H](CON)[C@]1(O)CO1,1.30 ± 0.03

isomer,energy
N[C@@H]1C[C@@H]2C[C@H]1ON2,0.00
NO[C@@H]1CC=C[C@H]1N,0.41 ± 0.02
NO[C@@H]1CC[C@H]2N[C@H]21,0.79 ± 0.02

isomer,energy
CC1=CCNC1Cl,0.00
CC1=CNCC1Cl,0.08 ± 0.02
C[C@@]1(C=N)C[C@@H]1Cl,0.85 ± 0.02
C[C@@H]1C=[NH+][CH-][C@@H]1Cl,1.36 ± 0.02

isomer,energy
CN(C/N=C/O)C(N)=O,0.00
C=NC(O)O/C(N)=N/C,1.05 ± 0.03
C=NC(O)[OH+]C(=N)[N-]C,3.16 ± 0.03

isomer,energy
C[C@@H]1S[C@H](O)C1=S,0.00
C[C@@H]1S[C@@H](O)C1=S,0.06 ± 0.02
CC1SS/C1=C\O,0.16 ± 0.02
C/C=C(/C=[OH+])S[S-],1.17 ± 0.09